Lowest calculated barriers found (gas phase, no zero-point energy; reactants and products apart; closed-shell steps only; from a machine-learned potential)

From CON1O[C@]2(Br)SC[C@]12F

| product | barrier (kcal/mol) | reaction energy (kcal/mol) | kind |
|---|---|---|---|
| CO/N=C(\F)CSC(=O)Br | 23 ± 2 | -62 ± 1 |  |
| CON1SCC1(F)C(=O)Br | 29 ± 2 | -36 ± 1 |  |

From CC1=N[C@](N)([SiH2]N)[C@@H](N)O1

| product | barrier (kcal/mol) | reaction energy (kcal/mol) | kind |
|---|---|---|---|
| CC(=N)OC(N)C(=N)[SiH2]N | 59 ± 1 | +14 ± 1 |  |

From C=C=CC(C)=O.CC(=O)OS

| product | barrier (kcal/mol) | reaction energy (kcal/mol) | kind |
|---|---|---|---|
| C=C=CC(C)(O)SOC(C)=O | 29 ± 1 | -13 ± 1 | addition |
| CC(=O)/C=C(\C)SOC(C)=O | 50 ± 2 | -41 ± 1 | addition |
| C=C=C.CC(=O)OSC(C)=O | 54 ± 1 | -5 ± 1 |  |
| CC(=O)C#CCOC(C)OS | 56 ± 1 | +15 ± 1 | addition |